Isomers by computed energy, kJ/mol (gas phase, electronic energies; best shapes found; from a machine-learned potential, ±1.8 kJ/mol)

| isomer | energy |
|---|---|
| CS/C(C)=C\S | 0 |
| CSC(C)C=S | 0 |
| C=C(CS)SC | 9 |
| CS/C=C\CS | 13 |
| CSCCC=S | 15 |
| CS[C@@H]1C[C@@H]1S | 47 |

| isomer | energy |
|---|---|
| NCC[N+](=O)[O-] | 0 |
| NCCON=O | 11 |
| NC/C=[N+](\[O-])O | 55 |
| NC/C=[N+](/[O-])O | 61 |
| ON1CCNO1 | 148 |
| [O-][N+]1(O)CCN1 | 191 |